Calculated barriers (gas phase, electronic energies; relative to separate molecules; machine-learned potential, ±0.6 kcal/mol)

# C#N.N=Cc1cccs1
- C1=CC2N=CNC=C2S1: Ea = 41.5 kcal/mol  ([4+2] cycloaddition)
- N=C[C@]12C=C[C@H](C=N1)S2: Ea = 44.0 kcal/mol  ([4+2] cycloaddition)
- N=C[C@]12C=C[C@H](N=C1)S2: Ea = 45.1 kcal/mol  ([4+2] cycloaddition)
- C1=CC2C=NNC=C2S1: Ea = 47.4 kcal/mol  ([4+2] cycloaddition)
- N=C/N=C/c1cccs1: Ea = 48.9 kcal/mol  (addition)
- N=C/N=C\c1cccs1: Ea = 49.3 kcal/mol  (addition)
- N#C[C@H]1C=C[C@H](C=N)S1: Ea = 54.6 kcal/mol  (addition)
- N=C=C1SC=CC1C=N: Ea = 57.0 kcal/mol  (addition)
- C=NC1C=CSC1=C=N: Ea = 63.1 kcal/mol  (addition)